Calculated barriers (gas phase, electronic energies; machine-learned potential, ±3 kJ/mol)

From C=CC(C)(C)NC(N)CN
1. CC=C(C)C.N=C(N)CN; activation energy 222 kJ/mol
2. C=CC(C)(C)/N=C\CN.N; activation energy 259 kJ/mol
3. CC(C)=CCN.N=CCN; activation energy 277 kJ/mol
4. C=CC(C)(C)N[C-](N)C[NH3+]; activation energy 323 kJ/mol